Calculated barriers for different R in [R]C=CC(C)=O with silane (addition) (electronic energies, gas phase; relative to separate molecules; lowest routes found; ±0.6 kcal/mol)

R = oxiranyl: CC(=O)/C=C/C1CO1.[SiH4] → C/C(=C/CC1CO1)O[SiH3]

barrier relative to R = H, reaction energy (kcal/mol)
R = H, 0, -41
R = chloromethyl, 0, -40
R = cyanomethyl, 2, -41
R = isopropenyl, 1, -35
R = oxiranyl, 0, -39
R = carboxy, 2, -40
R = 4-fluorophenyl, 0, -36
R = mercapto, 0, -38
(R = H: 27 kcal/mol)